Loss of acetaldehyde: 6 computed examples (electronic energies, gas phase; products apart; closed-shell steps only; from a machine-learned potential)

barrier, reaction energy in kcal/mol
CCOC1COCN=C1N → CC=O.NC1=CCOCN1: 62.4 ± 0.7, +13.4 ± 0.7
CC(O)SCl → CC=O.SCl: 47.5 ± 0.3, +17.7 ± 0.3
CC(O)C(C)(C)N=O → CC(C)=NO.CC=O: 29.4 ± 0.6, -2.6 ± 0.6
C=CO[C@H](CC)[C@H](C)Cl → C/C=C/C(C)Cl.CC=O: 47.5 ± 0.6, +5.6 ± 0.6
C=CO[C@]1(C)C[C@H]2O[C@H]21 → C=C1C[C@H]2O[C@@H]12.CC=O: 50.6 ± 0.4, +11.6 ± 0.4
C=CO[C@]1(C)C[C@H]2O[C@H]21 → CC1=C[C@H]2O[C@@H]12.CC=O: 53.2 ± 0.4, +23.7 ± 0.4